Easiest reactions found, calculated (gas phase, electronic energies; reactants and products apart; machine-learned potential)

CN(C)C1C=CC=C1
1. CN(C)C1=CC=CC1; barrier 108 ± 2 kJ/mol; ΔE -36 ± 2 kJ/mol
2. C1=CCC=C1.C=NC; barrier 225 ± 3 kJ/mol; ΔE 50 ± 2 kJ/mol

C#CC(=O)F.CC#CC1=NN1
1. C=C(C(=O)F)N1N=C1C#CC; barrier 76 ± 3 kJ/mol; ΔE -173 ± 3 kJ/mol
2. CC#CC12NN1C=C=C(F)O2; barrier 96 ± 3 kJ/mol; ΔE 6 ± 3 kJ/mol
3. CC1=C=C2NN2C(C(=O)F)=C1; barrier 124 ± 3 kJ/mol; ΔE -130 ± 3 kJ/mol
4. CC1=C=C2NN2C=C1C(=O)F; barrier 125 ± 3 kJ/mol; ΔE -130 ± 3 kJ/mol
5. CC(=C=C1N=[NH+]1)C=C=C([O-])F; barrier 127 ± 3 kJ/mol; ΔE 88 ± 9 kJ/mol